Computed reactions, easiest found (electronic energies, gas phase; products apart; from a machine-learned potential, ±0.5 kcal/mol)

Reactant: C/C(N)=C\SSP
Product: CC(N)C=S.P=S
Barrier: 31.4 kcal/mol
Reaction energy: 28.8 kcal/mol

Reactant: C/C(N)=C\SSP
Product: CC(N)(C=S)SP
Barrier: 35.9 kcal/mol
Reaction energy: 10.4 kcal/mol

Reactant: CC(=C=CO)CBr
Product: C=C(C)/C(Br)=C/O
Barrier: 40.4 kcal/mol
Reaction energy: -18.6 kcal/mol

Reactant: CC(=C=CO)CBr
Product: C/C(=C\C=O)CBr
Barrier: 47.8 kcal/mol
Reaction energy: -23.3 kcal/mol

Reactant: CC(=C=CO)CBr
Product: C#C/C(C)=C/Br.O
Barrier: 72.5 kcal/mol
Reaction energy: 13.5 kcal/mol

Reactant: CC(=C=CO)CBr
Product: CBr.CC#CC=O
Barrier: 81.7 kcal/mol
Reaction energy: 15.8 kcal/mol

Reactant: CC(=C=CO)CBr
Product: C.O=CC#CCBr
Barrier: 84.6 kcal/mol
Reaction energy: 17.4 kcal/mol

Reactant: O=N[C@H]1C2=CCC[C@H]21
Product: C1=NOC2CCC=C12
Barrier: 7.2 kcal/mol
Reaction energy: -63.9 kcal/mol